Loss of water, calculated (gas phase, electronic energies; reactants and products apart; closed-shell steps only)

(barrier, reaction energy; kcal/mol)
CC(N=O)C(C)(O)O → C/C(O)=C(/C)N=O.O: 59.5 ± 0.6, 10.1 ± 0.6
CCOC(C)/C(CC)=C(/N)O → CCOC(C)C(=C=N)CC.O: 65.7 ± 0.8, 24.5 ± 0.8
NCC(F)F.O=CO → NCC(F)F.O.[C-]#[O+]: 45.4 ± 0.6, 9.0 ± 0.6
CCCCCN(C)O → C=NCCCCC.O: 61.9 ± 0.6, -20.9 ± 0.6
O=C/C=C/CCO → C=C/C=C/C=O.O: 64.5 ± 0.3, 9.8 ± 0.3
C[C@@]1(NO)[C@H](F)N[C@@H]1N → CC(=N)C(F)NC=N.O: 52.1 ± 0.6, -37.2 ± 0.7
O=C(O)CN(O)CCO → O.O=C(O)/C=N/CCO: 59.4 ± 0.6, -19.0 ± 0.6
N[C@@H]1C[C@@H]2SCS[C@]2(O)C1 → NC1CC2=C(C1)SCS2.O: 65.8 ± 0.7, 12.8 ± 0.7
CC(CO)/C(Cl)=C/Cl → C=C(C)/C(Cl)=C/Cl.O: 67.8 ± 0.6, 9.5 ± 0.6
OC1CCC(O)(O)C1(F)F → O.OC1=CCC(O)C1(F)F: 70.9 ± 0.7, 16.1 ± 0.7
COC(=O)C(C)(N)CCO → C=CC(C)(N)C(=O)OC.O: 74.0 ± 0.7, 13.7 ± 0.7
C#CC(C)(C)C(C)(N)O → C#CC(C)(C)C(=C)N.O: 60.8 ± 0.6, 17.3 ± 0.6
C[C@@H](O)[C@H]1C=NC1 → C=CC1C=NC1.O: 70.3 ± 0.5, 15.1 ± 0.5